Loss of hydrogen sulfide, calculated barrier (electronic energies, gas phase; closed-shell steps only)

(barrier; kJ/mol)
- CO[C@@]1(S)CCC[C@@H](C)N1 → COC1=NC(C)CCC1.S: 105 ± 3
- C[C@@H](N)[C@](O)(P)S → CC(N)C(=O)P.S: 188 ± 2
- C[C@@H](N)[C@](O)(P)S → CC(N)C(O)=P.S: 191 ± 2
- CO/C(C)=C(/CS)SC → C=C(OC)C(=C)SC.S: 201 ± 3
- CC/C(S)=C1\C\C1=C(/O)S → CC/C(S)=C1\CC1=C=O.S: 211 ± 3
- CC(S)OP(C)O → C=COP(C)O.S: 224 ± 2
- B[C@@H](CCC)[SiH2][C@H](P)S → BC(CCC)[SiH2]C=P.S: 254 ± 3
- B[C@@H](CCC)[SiH2][C@H](P)S → BC(CCC)/[SiH]=C/P.S: 287 ± 9
- CC(S)CN(C)CCF → C/C=C/N(C)CCF.S: 314 ± 3
- C[C@@H](F)C[C@@H](S)CO → CC(F)/C=C/CO.S: 315 ± 2